Calculated reactions, lowest barriers found (gas phase, no zero-point energy; reactants and products apart; closed-shell steps only; ±2 kJ/mol)

Reactions of N/C=C(/Cl)C(N)CS

| product | barrier (kJ/mol) | reaction energy (kJ/mol) | kind |
|---|---|---|---|
| N.N=C/C(Cl)=C/CS | 153 | 53 | loss of ammonia |
| C=S.N/C=C(/Cl)CN | 197 | 120 |  |
| CS.N=C/C(Cl)=C/N | 223 | 51 | loss of methanethiol |
| N=CC/C(Cl)=C\N.S | 243 | 61 | loss of hydrogen sulfide |
| C=C(N)/C(Cl)=C\N.S | 320 | 57 | loss of hydrogen sulfide |

Reactions of CC1(C#N)CC1.NNCNCF

| product | barrier (kJ/mol) | reaction energy (kJ/mol) | kind |
|---|---|---|---|
| CC1(C(=N)N(N)CNCF)CC1 | 221 | -50 | addition |